Isomers, calculated energies in kJ/mol (gas phase, electronic energies; best shapes found; ±4 kJ/mol)

isomer,energy
CSC(C)(N)CS,0
CSCC(C)(N)S,3
CSC(C)([NH3+])[CH-]S,242

isomer,energy
CS(=O)(=O)C(CC=O)CCC(=O)O,0
CS1(=O)=C(CCC(=O)O)CC(O)O1,187
CS(=O)(O)=C(CC=O)CCC(=O)O,188
C=S(=O)(O)C(CC=O)CCC(=O)O,201
CS1(=O)=C(CC=O)CCC(O)(O)O1,226